Calculated relative energies of isomers, kcal/mol (electronic energies, gas phase; best shapes found; from a machine-learned potential)

isomer,energy
CC(=O)NCCC(=O)O,0
CC(=O)OC(=O)CCN,18 ± 1
CC(=O)O/C(O)=C/CN,32 ± 1
CC(=O)OC1(O)CCN1,33 ± 1
C=C(O)OC(=O)CCN,36 ± 1
CC(=O)O/C(O)=C\CN,36 ± 1

isomer,energy
NC(N)CC(O)C=O,0
N[C@@H]1C[C@H](O)CON1,32 ± 1
CC(N)NOCC=O,44 ± 1
N=CCC(O)CON,46 ± 1
N[C@@H]1C[C@H](O)[CH-]O[NH2+]1,105 ± 1

isomer,energy
C[C@@]1(Br)OCN[C@@H](N)[C@@]1(F)Br,0
C[C@@](F)(Br)[C@]1(Br)OCN[C@H]1N,3 ± 1
C[C@@](Br)(OCN)[C@](F)(Br)C=N,19 ± 1
C=C(Br)[C@](F)(Br)[C@H](N)NCO,21 ± 1

isomer,energy
CC1=C=C=NS/C=N\O1,0
CC1=C=C=NSO/N=C\1,2 ± 2
C/C(C#CN=S)=C\N=O,9 ± 2
CC1(C#CN=S)C=NO1,19 ± 2
C[C@@]12ON3SN=C=C1[C@H]32,30 ± 2
C#[N+]OC(C)=C=C=N[S-],50 ± 2